Computed reactions, easiest found (gas phase, no zero-point energy; closed-shell steps only; ±0.03 eV)

CC(=O)/[NH+]=C/c1ccco1

| product | reaction energy (eV) | barrier (eV) |
|---|---|---|
| CC(=O)/[NH+]=C/C=C=CC=O | 1.79 | 4.26 |